Calculated reaction energies (electronic energies, gas phase; machine-learned potential, ±2 kJ/mol)

Fc1cn[cH:2][nH:1]1 → FC1=[N:1][CH2:2]N=C1 ([1,5] hydrogen shift): broken N1-H3; formed C2-H3; reaction energy 28 kJ/mol

F[c:1]1cnc[nH:2]1 → F[CH:1]1C=NC=[N:2]1 ([1,5] hydrogen shift): broken N2-H3; formed C1-H3; reaction energy 69 kJ/mol

C#CCc1cn[cH:2][nH:1]1 → C#CCC1=[N:1][CH2:2]N=C1 ([1,5] hydrogen shift): broken N1-H3; formed C2-H3; reaction energy 61 kJ/mol

C#CC[c:1]1cnc[nH:2]1 → C#CC[CH:1]1C=NC=[N:2]1 ([1,5] hydrogen shift): broken N2-H3; formed C1-H3; reaction energy 70 kJ/mol

c1nc[nH:2][c:1]1C[C:3]#[CH:4] → C1=NC=[N:2][C:1]12C[C:3]2=[CH2:4] (rearrangement): broken N2-H5; formed C1-C3, C4-H5; reaction energy 77 kJ/mol

C#C[CH2:3][c:2]1[nH]cn[cH:1]1 → C#C[C@@H:3]1[C@H:1]2N=CN[C@H:2]21 (rearrangement): broken C3-H4; formed C1-C3, C2-H4; reaction energy 121 kJ/mol

C#[C:3][CH2:2]c1cn[cH:1][nH]1 → C#[C:3][CH:1]1N=CC(=[CH2:2])N1 ([1,5] shift of a group): broken C2-C3; formed C1-C3; reaction energy 102 kJ/mol

C#C[CH2:2]c1cn[cH:1][nH]1 → C#C/[CH:2]=C1/C=N[CH2:1]N1 ([1,5] hydrogen shift): broken C2-H3; formed C1-H3; reaction energy 67 kJ/mol